Easiest reactions found, calculated (gas phase, electronic energies; reactants and products apart; closed-shell steps only)

Reactant: CNNC(C)=C=N
Product: C=N.CC(=N)C=N
Barrier: 1.67 ± 0.02 eV
Reaction energy: -0.95 ± 0.02 eV

Reactant: CNNC(C)=C=N
Product: CC(=N)C#N.CN
Barrier: 1.80 ± 0.02 eV
Reaction energy: -1.48 ± 0.02 eV

Reactant: CNNC(C)=C=N
Product: CC#CN.CN=N
Barrier: 1.84 ± 0.02 eV
Reaction energy: +0.89 ± 0.02 eV

Reactant: CNNC(C)=C=N
Product: CN/N=C(\C)C=N
Barrier: 2.83 ± 0.02 eV
Reaction energy: -1.19 ± 0.02 eV

Reactant: CNNC(C)=C=N
Product: CNNC1(C)C=N1
Barrier: 2.88 ± 0.02 eV
Reaction energy: +0.40 ± 0.02 eV

Reactant: COC1=NC(C)NCS1
Product: C/C=N/C(=S)OC.C=N
Barrier: 1.66 ± 0.03 eV
Reaction energy: +1.43 ± 0.03 eV

Reactant: COC1=NC(C)NCS1
Product: C=NC(C)/N=C(\S)OC
Barrier: 1.73 ± 0.03 eV
Reaction energy: +0.82 ± 0.03 eV

Reactant: COC1=NC(C)NCS1
Product: C=NC(C)NC(=S)OC
Barrier: 2.35 ± 0.03 eV
Reaction energy: +0.25 ± 0.03 eV

Reactant: COC1=NC(C)NCS1
Product: C=CNCSC(=N)OC
Barrier: 3.01 ± 0.03 eV
Reaction energy: +0.83 ± 0.03 eV

Reactant: COC1=NC(C)NCS1
Product: C=C/N=C(/OC)SCN
Barrier: 3.59 ± 0.03 eV
Reaction energy: +0.85 ± 0.03 eV

Reactant: COC1=NC(C)NCS1
Product: C.COC1=NC=NCS1
Barrier: 4.38 ± 0.03 eV
Reaction energy: +0.56 ± 0.03 eV

Reactant: C/C(C#N)=C/NO
Product: CC(=C=N)/C=[NH+]\[O-]
Barrier: 1.59 ± 0.02 eV
Reaction energy: +0.96 ± 0.02 eV

Reactant: C/C(C#N)=C/NO
Product: CC(=C=N)/C=N/O
Barrier: 2.07 ± 0.02 eV
Reaction energy: +0.57 ± 0.02 eV

Reactant: C/C(C#N)=C/NO
Product: CC(O)(C#N)C=N
Barrier: 2.12 ± 0.09 eV
Reaction energy: -1.42 ± 0.02 eV

Reactant: C/C(C#N)=C/NO
Product: CC(C#N)/C=N/O
Barrier: 2.52 ± 0.02 eV
Reaction energy: -0.30 ± 0.02 eV

Reactant: C/C(C#N)=C/NO
Product: C[C@@H](C#N)[C@@H]1NO1
Barrier: 3.18 ± 0.02 eV
Reaction energy: +0.46 ± 0.02 eV

Reactant: C/C(C#N)=C/NO
Product: CC(=C=N)C#N.O
Barrier: 3.18 ± 0.02 eV
Reaction energy: -0.65 ± 0.02 eV

Reactant: C/C(C#N)=C/NO
Product: CC(=C=N)C1NO1
Barrier: 3.39 ± 0.02 eV
Reaction energy: +1.48 ± 0.02 eV

Reactant: NC(N)C(O)CCF
Product: N.N=CC(O)CCF
Barrier: 2.29 ± 0.02 eV
Reaction energy: +0.74 ± 0.02 eV

Reactant: NC(N)C(O)CCF
Product: C=CC(O)C(N)N.F
Barrier: 2.74 ± 0.02 eV
Reaction energy: +0.63 ± 0.02 eV

Reactant: NC(N)C(O)CCF
Product: NC(N)/C=C\CF.O
Barrier: 2.99 ± 0.02 eV
Reaction energy: +0.85 ± 0.02 eV

Reactant: NC(N)C(O)CCF
Product: NC(N)/C=C/CF.O
Barrier: 3.12 ± 0.03 eV
Reaction energy: +0.74 ± 0.02 eV

Reactant: NC(N)C(O)CCF
Product: CCF.NC(N)C=O
Barrier: 4.02 ± 0.02 eV
Reaction energy: +0.71 ± 0.02 eV

Reactant: N=C=C=C=C(Br)OC1=NCS1
Product: C=NC(=S)OC(Br)=C=C=C=N
Barrier: 0.98 ± 0.03 eV
Reaction energy: -0.08 ± 0.03 eV

Reactant: N=C=C=C=C(Br)OC1=NCS1
Product: N=C(C#CC(=O)Br)C1=NCS1
Barrier: 2.84 ± 0.03 eV
Reaction energy: -1.60 ± 0.03 eV

Reactant: CB1C=CCC1.CC1ON1N
Product: C=C[N+](N)(O)[B-]1(C)C=CCC1
Barrier: 2.80 ± 0.03 eV
Reaction energy: -0.49 ± 0.03 eV